Calculated relative energies of isomers, kcal/mol (electronic energies, gas phase; best shapes found; ±0.6 kcal/mol)

| isomer | energy |
|---|---|
| CC(C)(C)CN=C=O | 0 |
| CC1(C)COC(=N)C1 | 6 |
| CC(C)(C)COC#N | 25 |

| isomer | energy |
|---|---|
| C=C(C)C(N)(S)CC | 0 |
| CCC1(S)NC1(C)C | 8 |
| C=C(C)C([NH3+])([S-])CC | 21 |